Easiest calculated reactions found for O=C1C=C(OC(F)(F)F)C(=O)N1, by partner (gas phase, electronic energies; relative to separate molecules; ±0.05 eV)

| partner | products | barrier (eV) | reaction energy (eV) |
|---|---|---|---|
| N,N-dimethylvinylamine | CC(N(C)C)N1C(=O)C=C(OC(F)(F)F)C1=O | 0.75 | -0.81 |
| 1-methoxybutadiene | CO[C@H]1C=CC[C@]2(OC(F)(F)F)C(=O)NC(=O)[C@H]12 | 0.76 | -1.82 |
| dimethylamine | CN(C)C1(OC(F)(F)F)CC(=O)NC1=O | 1.33 | -0.99 |
| furan | O=C1C=C(OC(F)(F)F)[C@]2(N1)O[C@@H]1C=C[C@H]2O1 | 1.37 | 0.58 |
| hydrogen fluoride | O=C1NC(O)(F)C=C1OC(F)(F)F | 1.66 | 0.17 |